Loss of formaldehyde: 6 computed examples (gas phase, no zero-point energy; closed-shell steps only; from a machine-learned potential, ±0.6 kcal/mol)

barrier in kcal/mol
CC(C=O)C(C)(C)CP → C=O.CC1PCC1(C)C: 85.8
C[C@@H]1C(=O)[C@@H](CO)S[C@@H]1C → C=O.C[C@@H]1C(=O)CS[C@@H]1C: 88.4
COC(O)/N=C/N=N → C=O.N=NC/N=C/O: 45.0
C=C(O)C(C)([SiH3])CO → C=C(O)C(C)[SiH3].C=O: 91.0
CNC/C(CO)=C(/C)O → C=O.CNC/C=C(/C)O: 80.4
CCN(OC)C(=S)OC(C)=O → C=O.CC/N=C(/S)OC(C)=O: 39.5